Calculated reaction path (electronic energies, gas phase; ±3 kJ/mol)

CC1(F)CCOC1 → C=C1CCOC1.F (loss of hydrogen fluoride)

Start (Å)
C -1.4 -0.4 -1.1
C -0.2 0.1 -0.5
F 0.3 1.1 -1.3
C -0.3 0.7 0.9
C 1.1 0.6 1.4
O 1.6 -0.7 0.9
C 0.9 -1.0 -0.3
H -1.9 -1.2 -0.5
H -2.1 0.4 -1.3
H -1.2 -0.8 -2.1
H -0.9 0.0 1.5
H -0.7 1.7 0.9
H 1.7 1.4 1.0
H 1.2 0.6 2.5
H 0.5 -2.0 -0.2
H 1.6 -0.9 -1.2

Saddle point (Å), 244 kJ/mol above the start
C -1.5 -0.4 -1.1
C -0.4 -0.3 -0.2
F 0.2 1.4 -1.2
C -0.4 0.4 1.1
C 1.1 0.5 1.3
O 1.7 -0.6 0.7
C 0.9 -1.0 -0.4
H -2.5 -0.1 -0.7
H -0.9 0.7 -1.5
H -1.5 -1.2 -1.9
H -0.8 -0.3 1.8
H -0.9 1.3 1.1
H 1.5 1.4 0.8
H 1.4 0.5 2.4
H 0.8 -2.1 -0.4
H 1.4 -0.7 -1.3

Product (Å), +55 kJ/mol from the start
C -1.5 -0.6 -0.9
C -0.5 -0.5 -0.1
F -0.2 2.1 -1.7
C -0.4 0.3 1.2
C 1.1 0.4 1.3
O 1.6 -0.8 0.8
C 0.9 -1.1 -0.4
H -2.5 -0.1 -0.7
H -0.5 1.3 -1.5
H -1.5 -1.2 -1.8
H -0.8 -0.3 2.0
H -0.9 1.3 1.1
H 1.5 1.2 0.8
H 1.5 0.5 2.4
H 0.9 -2.2 -0.5
H 1.4 -0.6 -1.2

Bond lengths, start to saddle to product (Å; atoms in order): C1–H9 1.09, 1.25, 2.18; C2–F3 1.41, 2.05, 3.03; F3–H9 2.57, 1.37, 0.93


C#CC(C)(CO)NCCl → C#CC(C)(CO)N=C.Cl (loss of hydrogen chloride)

Start (Å)
C 1.9 1.6 -0.8
C 0.9 0.9 -0.3
C -0.2 0.2 0.2
C -0.2 0.1 1.7
C -1.5 1.1 -0.1
O -1.6 1.4 -1.5
N -0.4 -1.0 -0.5
C 0.7 -1.8 -0.9
Cl 1.5 -2.7 0.6
H 2.7 2.1 -1.1
H -1.1 -0.4 2.1
H -0.1 1.0 2.2
H 0.7 -0.6 2.0
H -1.4 2.0 0.5
H -2.4 0.5 0.1
H -0.8 1.9 -1.8
H -1.2 -1.6 -0.2
H 0.4 -2.7 -1.5
H 1.5 -1.3 -1.3

Saddle point (Å), 105 kJ/mol above the start
C 2.1 1.6 -0.8
C 1.1 1.0 -0.4
C -0.1 0.4 0.1
C 0.1 0.1 1.6
C -1.3 1.2 -0.1
O -1.5 1.3 -1.5
N -0.3 -0.9 -0.6
C 0.6 -1.7 -1.0
Cl -0.2 -3.4 0.9
H 3.0 2.1 -1.2
H -0.7 -0.5 2.0
H 0.2 1.0 2.2
H 1.0 -0.5 1.8
H -1.2 2.2 0.4
H -2.2 0.7 0.4
H -2.3 1.9 -1.7
H -1.1 -1.4 -0.3
H 0.4 -2.7 -1.4
H 1.6 -1.3 -1.1

Product (Å), +29 kJ/mol from the start
C 2.3 1.6 -0.8
C 1.3 1.0 -0.3
C 0.2 0.3 0.2
C 0.3 0.1 1.7
C -1.1 1.0 -0.1
O -1.3 1.2 -1.5
N -0.0 -1.1 -0.4
C 0.7 -1.5 -1.4
Cl -2.4 -2.6 0.7
H 3.1 2.2 -1.1
H -0.5 -0.4 2.1
H 0.4 1.1 2.2
H 1.2 -0.5 1.9
H -1.1 2.0 0.4
H -2.0 0.4 0.3
H -2.2 1.3 -1.7
H -1.3 -2.0 0.3
H 0.5 -2.5 -1.8
H 1.4 -0.8 -1.8

Bond lengths, start to saddle to product (Å; atoms in order): N7–H17 1.01, 1.02, 1.70; C8–Cl9 1.87, 2.74, 3.89; Cl9–H17 3.06, 2.54, 1.34


CC/C=C/N1CPCC1S → CC/C=C/[NH+]1CPCC1[S-] ([1,3] hydrogen shift)

Start (Å)
C 1.3 -0.6 -3.5
C 0.8 -1.4 -2.3
C 0.7 -0.6 -1.0
C -0.5 -0.4 -0.5
N -0.8 0.4 0.7
C -2.0 0.1 1.4
P -1.5 0.0 3.2
C -0.1 1.2 2.9
C 0.4 0.8 1.5
S 1.3 2.2 0.7
H 1.4 -1.2 -4.4
H 2.3 -0.2 -3.2
H 0.6 0.3 -3.7
H 1.4 -2.3 -2.2
H -0.2 -1.8 -2.6
H 1.6 -0.2 -0.6
H -1.4 -0.8 -0.9
H -2.7 1.0 1.3
H -2.5 -0.8 1.1
H -0.8 -1.1 3.1
H -0.6 2.2 2.9
H 0.7 1.2 3.6
H 1.1 0.1 1.5
H 0.3 3.1 0.8

Saddle point (Å), 124 kJ/mol above the start
C 1.4 -0.8 -3.4
C 0.8 -1.5 -2.1
C 0.7 -0.5 -1.0
C -0.5 -0.3 -0.4
N -0.7 0.7 0.6
C -2.0 0.6 1.4
P -1.5 -0.0 3.1
C -0.0 1.1 2.9
C 0.5 1.0 1.5
S 1.0 2.6 0.7
H 1.5 -1.5 -4.2
H 2.3 -0.4 -3.1
H 0.7 -0.0 -3.7
H 1.5 -2.3 -1.8
H -0.2 -2.0 -2.3
H 1.5 -0.0 -0.7
H -1.4 -0.7 -0.8
H -2.4 1.6 1.5
H -2.7 -0.1 0.8
H -0.9 -1.2 2.6
H -0.3 2.1 3.2
H 0.7 0.8 3.6
H 1.2 0.2 1.4
H -0.4 1.9 0.2

Product (Å), +92 kJ/mol from the start
C 1.4 -0.7 -3.4
C 0.8 -1.4 -2.2
C 0.6 -0.4 -1.1
C -0.5 -0.2 -0.5
N -0.7 0.8 0.6
C -2.0 0.5 1.4
P -1.5 -0.0 3.1
C -0.0 1.1 2.9
C 0.5 1.0 1.5
S 1.4 2.4 0.9
H 1.5 -1.5 -4.2
H 2.3 -0.2 -3.2
H 0.7 0.0 -3.8
H 1.5 -2.2 -1.8
H -0.1 -1.9 -2.4
H 1.5 0.2 -0.8
H -1.4 -0.8 -0.7
H -2.5 1.5 1.5
H -2.6 -0.2 0.9
H -0.9 -1.2 2.7
H -0.4 2.1 3.2
H 0.7 0.8 3.7
H 1.1 0.0 1.4
H -0.8 1.7 0.2

Bond lengths, start to saddle to product (Å; atoms in order): S10–H24 1.34, 1.69, 2.38; N5–H24 2.91, 1.28, 1.03